Isomers, calculated energies in kcal/mol (gas phase, no zero-point energy; best shapes found; ±0.6 kcal/mol)

C=COC(F)(CC)NC  0
C=CC(F)(NC)OCC  4
C=CC(CC)(NC)OF  78

---

CS(=O)c1ccncn1  0
[CH2-][S+](O)c1ccncn1  30
[CH2-][S+]1OC2CN=CN=C21  60

---

ClCc1ccncn1  0
Cl/C=C1/C=CNC=N1  18
Cl/C=C1/CC=NC=N1  30
[C-]#[N+]/C=C\C(=N)CCl  49
ClCc1ccn[c-][nH+]1  51
ClCC1=N[C]N=CC1  76

---

C=CC(=C)C(=N)NC  0
C=CC(=C)/C(N)=N\C  2
C=C/C(C)=C(\N)N=C  8
C=N[C@]1(N)C(=C)[C@@H]1C  33

---

CC(=O)Cc1ccnc(O)n1  0
CC(=O)Cc1ccnc(=O)[nH]1  5
C=C(O)Cc1ccnc(O)n1  12
CC(=O)/C=C1\CC=NC(O)=N1  23
O=C1CC2=N[C@H](O)N=C[C@H]2C1  28

---

CCCC(CC)(CC=O)OC  0
CC[C@H]1OCC[C@@]1(CC)OC  0
C/C=C/C(CC)(CCO)OC  10
C=C[C@@](CC)(OC)[C@H](O)CC  12
C=COC(CC)[C-](CC)[OH+]C  95
CC[C-]1OCCC1(CC)[OH+]C  108